Computed reactions, easiest found (gas phase, electronic energies; reactants and products apart; from a machine-learned potential, ±0.5 kcal/mol)

product, reaction energy, barrier (kcal/mol)

From N[C@]1(F)CC[C@@]2(CN2)[C@@H]1S
F.NC1=C(S)C2(CC1)CN2	11.0	41.6  (loss of hydrogen fluoride)
F.N=C1CC[C@@]2(CN2)[C@@H]1S	16.2	41.8  (loss of hydrogen fluoride)
F.NC1=CC[C@@]2(CN2)[C@@H]1S	17.1	42.1  (loss of hydrogen fluoride)
FC1=CC[C@@]2(CN2)[C@@H]1S.N	26.1	82.5  (loss of ammonia)
NCC1=CC[C@](N)(F)[C@H]1S	-9.8	83.7
N[C@@](F)(C=S)CC[C@@H]1CN1	21.9	89.0

From C=P.CCC=O
C/C=C\OPC	-26.1	23.8  (addition)
C/C=C\OCP	-4.4	34.2  (addition)
C=PC(O)CC	-13.8	36.4  (addition)
C=POCCC	-28.8	37.6  (addition)
CCC(=O)PC	-32.5	44.9  (addition)
OC1CCPC1	-35.7	55.5
CC1COPC1	-41.8	57.2